[3+2] cycloaddition: 15 computed examples (electronic energies, gas phase; relative to separate molecules; from a machine-learned potential)

(barrier, reaction energy; eV)
C=C=CCC(C)=O.O=[O+][O-] → CC(=O)C/C=C1\COOO1: 0.28 ± 0.02, -2.94 ± 0.04
C=C=C[SiH3].C=[N+](C)[O-] → CN1CC/C(=C/[SiH3])O1: 0.64 ± 0.02, -2.03 ± 0.02
C=C=CC(C)(C)C.C=[O+][O-] → C=C1COOC1C(C)(C)C: 0.06 ± 0.02, -3.29 ± 0.02
C=C=CCO.C=[N+]=[N-] → OCC=C1CN=NC1: 0.69 ± 0.02, -2.02 ± 0.03
C=C=C.[N-]=[N+]=N → C=C1CN=NN1: 0.96 ± 0.02, -1.68 ± 0.02
C=C=COC(C)=O.O=[O+][O-] → CC(=O)O/C=C1/COOO1: 0.27 ± 0.02, -2.94 ± 0.03
C=C=C[SiH3].O=[O+][O-] → C=C1OOOC1[SiH3]: 0.25 ± 0.05, -2.73 ± 0.06
C=C=CN.O=[N+]([O-])O → C=C1ON(O)OC1N: 1.06 ± 0.03, -1.23 ± 0.03
C#CCC=C=C.C#[N+][O-] → C#CC/C=C1/C=NOC1: 0.59 ± 0.03, -2.56 ± 0.03
C=C=CS.O=[O+][O-] → C=C1OOOC1S: 0.09 ± 0.02, -2.98 ± 0.02
C#[N+][O-].C=C=COC(F)(F)F → FC(F)(F)O/C=C1\C=NOC1: 0.45 ± 0.03, -2.65 ± 0.03
C=C=C.C=[N+]=[N-] → C=C1CCN=N1: 0.72 ± 0.02, -2.22 ± 0.02
C=C=COc1ccccc1.[N-]=[N+]=N → C=C1NN=NC1Oc1ccccc1: 1.04 ± 0.04, -1.84 ± 0.04
C=C=CCO.C=[N+]=[N-] → C=C1N=NCC1CO: 0.70 ± 0.02, -2.26 ± 0.02
C=C=COc1ccccc1.C=[N+](C)[O-] → C=C1ON(C)CC1Oc1ccccc1: 0.69 ± 0.04, -2.11 ± 0.04